[R]C(Cl)CC (loss of hydrogen chloride): calculated barriers for 36 substituents R (electronic energies, gas phase; closed-shell steps only; lowest routes found)

R = isopropenyl: C=C(C)C(Cl)CC → C=C(C)/C=C/C.Cl

barrier, kJ/mol
CCC(Cl)N(C)C → C/C=C/N(C)C.Cl: 104 ± 2
CCC(Cl)SC → C/C=C/SC.Cl: 178 ± 2
CCC(Cl)c1ccco1 → C/C=C/c1ccco1.Cl: 198 ± 3
CCC(Cl)c1cccs1 → C/C=C/c1cccs1.Cl: 201 ± 3
CCC(Cl)c1ccc(C)cc1 → C/C=C/c1ccc(C)cc1.Cl: 210 ± 3
CCC(Cl)c1ccc(F)cc1 → C/C=C/c1ccc(F)cc1.Cl: 213 ± 3
C=C(C)C(Cl)CC → C=C(C)/C=C/C.Cl: 214 ± 2
CCC(Cl)c1ccccc1 → C/C=C/c1ccccc1.Cl: 214 ± 3
CCC(Cl)c1ccc(Cl)cc1 → C/C=C/c1ccc(Cl)cc1.Cl: 215 ± 3
CCC(Cl)C(C)(C)C → C/C=C/C(C)(C)C.Cl: 218 ± 2
CCC(Cl)CO → C/C=C/CO.Cl: 219 ± 2
CCC(Cl)[Si](C)(C)C → C/C=C/[Si](C)(C)C.Cl: 221 ± 2
CCC(Cl)C(C)C → C/C=C/C(C)C.Cl: 223 ± 2
CC#CC(Cl)CC → CC#C/C=C/C.Cl: 223 ± 2
CCC(Cl)c1ccc(C(F)(F)F)cc1 → C/C=C/c1ccc(C(F)(F)F)cc1.Cl: 225 ± 4
CCC(Cl)C1CCC1 → C/C=C/C1CCC1.Cl: 225 ± 2
CCC(Cl)c1ccc(C#N)cc1 → C/C=C/c1ccc(C#N)cc1.Cl: 227 ± 4
CCC(Cl)CC → C/C=C/CC.Cl: 227 ± 2
CCC([SiH3])Cl → C/C=C/[SiH3].Cl: 229 ± 1
CCC(Cl)c1ccncc1 → C/C=C/c1ccncc1.Cl: 231 ± 3
CCC(Cl)C(N)=O → C/C=C/C(N)=O.Cl: 233 ± 2
C#CC(Cl)CC → C#C/C=C/C.Cl: 235 ± 2
CCC(Cl)CCO → C/C=C/CCO.Cl: 236 ± 2
CC[C@@H](Cl)[C@H]1CO1 → C/C=C/C1CO1.Cl: 237 ± 2
CCC(Cl)CN → C/C=C/CN.Cl: 240 ± 2
C#CCC(Cl)CC → C#CC/C=C/C.Cl: 242 ± 2
CCC(Cl)CC(C)=O → C/C=C/CC(C)=O.Cl: 246 ± 2
CCC(Cl)C(C)=O → C/C=C/C(C)=O.Cl: 247 ± 2
CCC(Cl)C(=O)OC → C/C=C/C(=O)OC.Cl: 251 ± 2
CCC(Cl)CCl → C/C=C/CCl.Cl: 251 ± 2
CCC(Cl)CC#N → C/C=C/CC#N.Cl: 252 ± 2
CCCCl → C=CC.Cl: 254 ± 1
CCC(Cl)C(=O)O → C/C=C/C(=O)O.Cl: 255 ± 2
CCC(Cl)C(F)F → C/C=C/C(F)F.Cl: 261 ± 2
CCC(Cl)S(C)(=O)=O → C/C=C/S(C)(=O)=O.Cl: 262 ± 2
CCC(Cl)C#N → C/C=C/C#N.Cl: 263 ± 2